Computed reactions, easiest found (gas phase, electronic energies; products apart, ions in contact; closed-shell steps only; from a machine-learned potential)

Reactions of CC[C@@H](N)[C@@H](O)Cl

| product | reaction energy (kJ/mol) | barrier (kJ/mol) | kind |
|---|---|---|---|
| CCC(N)C=O.Cl | +64 ± 2 | 153 ± 2 | loss of hydrogen chloride |
| CC/C(N)=C\O.Cl | +99 ± 2 | 213 ± 2 | loss of hydrogen chloride |
| CCC([NH3+])[C-](O)Cl | +297 ± 2 | 302 ± 2 | [1,3] hydrogen shift |
| C[CH-][C@@H]([NH3+])[C@@H](O)Cl | +311 ± 2 | 323 ± 2 | [1,3] hydrogen shift |
| CC/C(N)=C/Cl.O | +54 ± 2 | 355 ± 2 | loss of water |
| CCCN.O=CCl | +79 ± 2 | 390 ± 2 |  |

Reactions of O=C(O)C(Br)CCCCO

| product | reaction energy (kJ/mol) | barrier (kJ/mol) | kind |
|---|---|---|---|
| Br.O=C(O)/C=C/CCCO | +65 ± 3 | 246 ± 3 | loss of hydrogen bromide |
| OCCCCC(Br)=C(O)O | +94 ± 3 | 323 ± 3 | [1,3] hydrogen shift |
| O=C=O.OCCCCCBr | -33 ± 3 | 333 ± 3 | loss of carbon dioxide |
| O.O=C=C(Br)CCCCO | +169 ± 3 | 341 ± 3 | loss of water |
| OC[C@@H]1CC[C@H](Br)C1(O)O | +14 ± 3 | 354 ± 3 |  |
| O.O=C1[C@@H](CO)CC[C@H]1Br | +45 ± 3 | 356 ± 3 | loss of water |
| C=O.CCCC(Br)C(=O)O | +73 ± 3 | 389 ± 3 | loss of formaldehyde |

Reactions of CN(C)O[SiH2]CN=O

| product | reaction energy (kJ/mol) | barrier (kJ/mol) | kind |
|---|---|---|---|
| C=NO[SiH2]ON(C)C | -146 ± 2 | 148 ± 2 | [1,3] shift of a group |
| C=[N+]=O.CN(C)[SiH2][O-] | +91 ± 9 | 176 ± 9 |  |
| CN(C)O[SiH2]/C=[NH+]/[O-] | -23 ± 2 | 216 ± 2 | [1,2] hydrogen shift |
| CN(C)O[SiH]1CNO1 | -88 ± 2 | 230 ± 2 |  |
| C=NC.O=NC[SiH2]O | -78 ± 2 | 243 ± 2 |  |

Reactions of C#C[C@@]1([C@@](C)(O)CCl)CN1

| product | reaction energy (kJ/mol) | barrier (kJ/mol) | kind |
|---|---|---|---|
| C#C[C-]([NH+]=C)C(C)(O)CCl | +50 ± 3 | 194 ± 3 | ring opening |
| C=C=C1CN1.CC(=O)CCl | +117 ± 3 | 246 ± 3 |  |
| C=C1O[C@@](C)(CCl)[C@@]12CN2 | -31 ± 3 | 334 ± 3 |  |
| C#CC1(C(C)=O)CN1.CCl | +53 ± 3 | 373 ± 3 | loss of chloromethane |

Reactions of C=C(C)N(C)C1CCN1

| product | reaction energy (kJ/mol) | barrier (kJ/mol) | kind |
|---|---|---|---|
| C1=NCC1.CN=C(C)C | +65 ± 3 | 182 ± 3 |  |
| C=C.C=C(C)N(C)C=N | +22 ± 3 | 234 ± 9 | retro-[2+2] cycloaddition |
| C=C(C)N(C)CCC=N | -42 ± 3 | 287 ± 3 |  |

Reactions of C=C(C)[C@@H](S)[C@@H](NN)OC

| product | reaction energy (kJ/mol) | barrier (kJ/mol) | kind |
|---|---|---|---|
| CO[C@H](NN)[C@@H]1SC1(C)C | -12 ± 3 | 222 ± 3 |  |
| C=C(C)C=S.COCNN | +81 ± 3 | 312 ± 3 |  |